Addition, calculated barrier and reaction energy (gas phase, electronic energies; relative to separate molecules; closed-shell steps only; from a machine-learned potential, ±0.8 kcal/mol)

(barrier, reaction energy; kcal/mol)
OC/N=N/C=S.[SiH3]C1(Cl)CO1 | OCN(/N=C\S)[SiH2]C1(Cl)CO1 | 16.6 | -46.5
C=NC#CBO.CCC(N)SN | C=N/[C-]=C(/BO)[NH2+]SC(N)CC | 26.1 | 19.9
C#CC(C)N=N.C/C=C/N=O | CCC(C=C=C(C)N=N)N=O | 33.0 | -26.1
CC1=CC1=S.CCC1(O)N=N1 | CCC1(O[C@@H]2C(=S)[C@H]2C)N=N1 | 48.2 | -11.3
BNC(=C)C.[SiH3]C/N=C\Br | BNC(C)C[SiH2]C/N=C\Br | 53.7 | -28.2
BrCc1cccs1.[CH2-][S+](C)C | [CH2-][S+](C)CC1(CBr)C=CCS1 | 66.6 | -3.5